Computed reactions and their energies (gas phase, no zero-point energy; products apart; from a machine-learned potential, ±0.6 kcal/mol)

reaction, reaction energy (kcal/mol)
NC#CC1CN=C1N -> C=N/C(N)=C/C#CN | -2.6
NC#CC1CN=C1N -> C=N/C(N)=C\C#CN | 0.4
NC#CC1CN=C1N -> N=C=NCC=C=CN | -5.0
NC#CC1CN=C1N -> N=C1NCC1C#CN | 0.3
NC#CC1CN=C1N -> C=CC#CN.N#CN | 8.0
NC#CC1CN=C1N -> N=C=CC1CN=C1N | -11.4